Easiest reactions found, calculated (gas phase, electronic energies; reactants and products apart; closed-shell steps only)

reaction, barrier, reaction energy (kJ/mol)
C=C1C/C1=C/C.CC1NC1=S -> C/C=C1/CC1(C)SC1=C(C)N1 | 220 ± 9 | 0 ± 3
CC[C@H](O)C(C)(C)[C@H]([SiH3])C=S -> CCCC(C)(C)C(C=S)[SiH2]O | 279 ± 3 | -188 ± 3
CC[C@H](O)C(C)(C)[C@H]([SiH3])C=S -> CC[C@@H]1OSC[C@@H]([SiH3])C1(C)C | 290 ± 3 | -14 ± 3
CC[C@H](O)C(C)(C)[C@H]([SiH3])C=S -> C/C=C/C(C)(C)C([SiH3])C=S.O | 299 ± 3 | 37 ± 3
CC[C@H](O)C(C)(C)[C@H]([SiH3])C=S -> CC.CC(C)(C=O)C([SiH3])C=S | 355 ± 3 | 38 ± 3
CN(O)C(C)(N)CF -> C/C(CN)=[N+](\C)[O-].F | 214 ± 2 | 44 ± 3
CN(O)C(C)(N)CF -> C=NC(C)(N)CF.O | 245 ± 2 | -90 ± 2
CN(O)C(C)(N)CF -> CN(O)CC(C)(N)F | 269 ± 2 | -39 ± 2
CN(O)C(C)(N)CF -> C=C(N)CF.CNO | 281 ± 2 | 90 ± 2
CN(O)C(C)(N)CF -> CN1CC1(N)CF.O | 366 ± 9 | -20 ± 2
CC(O)/C=C/O.NC(=O)Br -> Br.CC(O)/C=C/O.N=C=O | 87 ± 3 | 57 ± 3
CC(O)/C=C/O.NC(=O)Br -> Br.CC(O)/C=C/OC(N)=O | 111 ± 4 | -24 ± 3
CC(O)/C=C/O.NC(=O)Br -> C[C@H](O)C[C@H](O)OC(=N)Br | 141 ± 3 | -28 ± 3
CC1=C(CN)B(N)S1 -> C/C([S-])=C1\C[NH2+]B1N | 154 ± 3 | 90 ± 3
CC1=C(CN)B(N)S1 -> C=C1SB(N)C1=C.N | 188 ± 2 | 47 ± 2
CC1=C(CN)B(N)S1 -> C/C(S)=C(/B=N)CN | 214 ± 2 | 105 ± 2
CC1=C(CN)B(N)S1 -> CC(=S)/C(BN)=C\N | 263 ± 2 | 1 ± 2
CC1=C(CN)B(N)S1 -> C/C(=C\CN)SB=N | 314 ± 2 | 88 ± 2
CC(F)C1=CCC(=O)S1 -> CC(F)C(=S)CC=C=O | 228 ± 3 | 125 ± 3
CC(F)C1=CCC(=O)S1 -> CC(F)C(=S)/C=C\C=O | 232 ± 3 | 127 ± 3
CC(F)C1=CCC(=O)S1 -> CC(F)/C(S)=C/C=C=O | 249 ± 3 | 109 ± 3
CC(F)C1=CCC(=O)S1 -> C=CC1=CCC(=O)S1.F | 264 ± 3 | 48 ± 3
CC(F)C1=CCC(=O)S1 -> CC(F)c1ccc(O)s1 | 298 ± 3 | 21 ± 3
CC(F)C1=CCC(=O)S1 -> C/C=C1\C=CC(=O)S1.F | 309 ± 3 | 25 ± 3